Calculated start, saddle point and product (electronic energies, gas phase; ±0.6 kcal/mol)

CN(S)OC1C=CO1 → CN(S)O/C=C/C=O (ring opening)

15
reactant, positions in Å
C 0.507 -1.373 1.453
N -0.028 -0.014 1.452
S 0.498 0.939 2.750
O 0.416 0.592 0.208
C -0.663 0.702 -0.631
C -0.364 1.303 -1.974
C -0.733 0.132 -2.500
O -0.993 -0.571 -1.339
H 1.599 -1.372 1.401
H 0.100 -1.893 0.590
H 0.181 -1.854 2.371
H 1.829 0.729 2.663
H -1.558 1.024 -0.104
H -0.061 2.271 -2.323
H -0.894 -0.315 -3.467

15
transition state, 14 kcal/mol above the reactant
C 0.415 -1.192 1.652
N -0.041 0.194 1.551
S 0.582 1.233 2.731
O 0.438 0.651 0.231
C -0.528 0.596 -0.656
C -0.329 1.124 -1.978
C -0.764 0.022 -2.657
O -0.891 -0.977 -1.833
H 1.505 -1.258 1.603
H -0.025 -1.753 0.832
H 0.061 -1.578 2.604
H 1.883 0.874 2.684
H -1.507 0.372 -0.251
H 0.087 2.075 -2.259
H -1.051 -0.083 -3.700

15
product, -24 kcal/mol relative to the reactant
C 1.296 -1.076 1.969
N 0.175 -0.275 1.492
S -0.109 1.129 2.411
O 0.546 0.082 0.135
C -0.539 0.111 -0.661
C -0.453 0.490 -1.943
C -1.658 0.481 -2.775
O -2.761 0.147 -2.396
H 2.232 -0.511 1.946
H 1.382 -1.954 1.334
H 1.073 -1.375 2.989
H 1.145 1.629 2.447
H -1.471 -0.197 -0.207
H 0.486 0.804 -2.375
H -1.509 0.812 -3.816

Bond lengths, start to saddle to product (Å; atoms in order): C5–O8 1.49, 2.00, 2.82